Computed reactions, easiest found (gas phase, electronic energies; relative to separate molecules; products apart, ions in contact; closed-shell steps only; from a machine-learned potential)

C=C(N)CO.NC1CCSS1

| product | barrier (kcal/mol) | reaction energy (kcal/mol) | kind |
|---|---|---|---|
| CC(=[NH2+])CO.N=CCCS[S-] | 28.2 ± 0.8 | 12.3 ± 0.8 |  |

* * *

C=C1C[C@@H]1[C@H](OC)C(=O)CC

| product | barrier (kcal/mol) | reaction energy (kcal/mol) | kind |
|---|---|---|---|
| C/C=C1/O[C@]2(C)C[C@@H]2[C@@H]1OC | 63.1 ± 0.4 | -11.0 ± 0.5 |  |
| CCC(=O)[C@@]1(OC)[C@H]2C[C@]21C | 69.9 ± 2.0 | 3.9 ± 0.5 |  |
| C=C.C=C1C[C@@H]1[C@@H](C=O)OC | 82.9 ± 0.5 | 34.0 ± 0.5 | loss of ethylene |
| C=C/C=C\C(OC)C(=O)CC | 83.5 ± 0.5 | -18.6 ± 0.4 |  |
| CCC1=C(OC)[C@H]2C[C@H]2CO1 | 106.2 ± 0.5 | -11.2 ± 0.4 |  |

* * *

C/C(N)=C(\F)Br.Oc1nnon1

| product | barrier (kcal/mol) | reaction energy (kcal/mol) | kind |
|---|---|---|---|
| CC(=N)C(F)Br.O=c1nno[nH]1 | 8.6 ± 0.8 | 3.9 ± 0.8 |  |
| C[C@@](N)(Oc1nnon1)[C@@H](F)Br | 11.2 ± 0.8 | -20.4 ± 0.8 | addition |
| CC(=N)[C@@](F)(Br)[C@@]1(O)N=NON1 | 32.9 ± 0.8 | -3.3 ± 0.8 | addition |
| CC(=N)C(F)(Br)N1NC(O)=NO1 | 37.2 ± 0.8 | 12.0 ± 0.8 | addition |

* * *

CC(Cl)(CCO)O/N=C(\N)O

| product | barrier (kcal/mol) | reaction energy (kcal/mol) | kind |
|---|---|---|---|
| CC(Cl)(CCO)ONC(N)=O | 35.3 ± 0.8 | -8.4 ± 0.8 | [1,3] hydrogen shift |
| CC(Cl)(CCO)O/N=C(\[NH3+])[O-] | 46.2 ± 0.8 | 20.6 ± 0.8 | [1,3] hydrogen shift |

* * *

CO[C@@](C)(Cl)O[C@](C)(N)O

| product | barrier (kcal/mol) | reaction energy (kcal/mol) | kind |
|---|---|---|---|
| CC(N)=O.COC(C)=O.Cl | 3.1 ± 0.7 | -12.1 ± 0.7 |  |
| COC(C)(Cl)OC(C)=O.N | 42.5 ± 0.7 | -2.2 ± 0.7 | loss of ammonia |
| COC(C)(Cl)OC(C)=N.O | 59.1 ± 0.7 | 9.2 ± 0.7 | loss of water |

* * *

C#C[C@@]1(Cl)O[C@@H](CC)C1(C)C

| product | barrier (kcal/mol) | reaction energy (kcal/mol) | kind |
|---|---|---|---|
| C=C=C(Cl)OC(CC)C(=C)C | 52.4 ± 0.8 | 6.8 ± 0.8 |  |
| C#CC(=O)Cl.CCC=C(C)C | 59.6 ± 0.8 | 6.3 ± 0.8 | retro-[2+2] cycloaddition |
| C#CC(Cl)=C(C)C.CCC=O | 60.5 ± 2.1 | 5.6 ± 0.8 | retro-[2+2] cycloaddition |